Loss of methanol, calculated (gas phase, no zero-point energy; products apart; closed-shell steps only; ±0.6 kcal/mol)

barrier, reaction energy in kcal/mol
COC1=CP[C@@](C)(Cl)[C@H]1OC | CO.COC1=CC(C)(Cl)P=C1 | 53.3 | 7.7
COC(CN)NC(=O)O | CO.NC/C=N\C(=O)O | 56.0 | 28.9
COC(N)OC(=O)OCO | CO.N=COC(=O)OCO | 62.2 | 20.5
CNC([SiH3])COC | C=C([SiH3])NC.CO | 66.5 | 8.4
CO[C@@H](C)[C@@H](C)NO | C=CC(C)NO.CO | 71.9 | 19.0
CNC([SiH3])COC | C/N=C/C[SiH3].CO | 75.5 | 3.9